Calculated start, saddle point and product (gas phase, electronic energies; ±0.8 kcal/mol)

C=C(C)C(O)(O)C(=S)SCO → C=C(C)C(O)(O)C(=S)S.C=O (loss of formaldehyde)

21
reactant, positions in Å
C 2.66 -0.43 0.29
C 1.64 0.41 0.07
C 1.55 1.30 -1.13
C 0.50 0.53 1.06
O 0.63 -0.31 2.19
O 0.48 1.83 1.50
C -0.85 0.13 0.39
S -2.20 1.02 0.63
S -0.75 -1.35 -0.48
C -2.51 -1.71 -0.81
O -3.08 -0.91 -1.78
H 3.47 -0.50 -0.42
H 2.71 -1.04 1.18
H 1.52 2.34 -0.83
H 0.65 1.10 -1.71
H 2.41 1.14 -1.79
H 0.54 -1.23 1.90
H -0.41 2.01 1.83
H -2.52 -2.74 -1.16
H -3.02 -1.64 0.16
H -3.21 -0.04 -1.38

21
transition state, 28.1 kcal/mol above the reactant
C 2.78 -0.25 0.24
C 1.69 0.49 0.05
C 1.51 1.43 -1.10
C 0.53 0.41 1.03
O 0.76 -0.45 2.11
O 0.36 1.68 1.54
C -0.74 -0.09 0.27
S -1.97 1.06 0.06
S -0.74 -1.68 -0.23
C -3.00 -1.79 -0.96
O -3.21 -0.77 -1.67
H 3.61 -0.18 -0.45
H 2.88 -0.90 1.09
H 1.30 2.44 -0.74
H 0.68 1.13 -1.74
H 2.42 1.46 -1.71
H 0.59 -1.35 1.81
H -0.26 1.61 2.28
H -2.90 -2.76 -1.43
H -3.26 -1.78 0.10
H -2.82 0.21 -0.87

21
product, 16.6 kcal/mol relative to the reactant
C 2.94 -0.05 0.42
C 1.84 0.67 0.23
C 1.69 1.67 -0.88
C 0.66 0.51 1.17
O 0.95 -0.26 2.30
O 0.30 1.79 1.61
C -0.52 -0.15 0.40
S -1.66 0.99 -0.20
S -0.58 -1.78 0.22
C -3.81 -2.30 -1.67
O -3.86 -1.10 -1.77
H 3.79 0.06 -0.25
H 3.02 -0.75 1.23
H 1.43 2.65 -0.49
H 0.91 1.38 -1.58
H 2.62 1.74 -1.44
H 0.74 -1.18 2.07
H -0.23 1.67 2.40
H -4.58 -2.94 -2.13
H -2.99 -2.80 -1.13
H -2.44 0.08 -0.82

Bond lengths, start to saddle to product (Å; atoms in order): S9–C10 1.83, 2.38, 3.78; O11–H21 0.96, 1.32, 2.07; S8–H21 2.48, 1.53, 1.35


CCON(C#N)/C(C)=C(\S)Cl → C/C(=N\C#N)C(S)Cl.CC=O (loss of acetaldehyde)

20
reactant, positions in Å
C 0.78 0.36 2.22
C -0.47 -0.27 1.65
O -1.22 0.60 0.79
N -0.56 0.85 -0.44
C 0.23 1.93 -0.39
N 0.89 2.89 -0.39
C -0.19 -0.26 -1.24
C 1.27 -0.47 -1.50
C -1.19 -1.03 -1.72
S -2.91 -0.83 -1.51
Cl -0.84 -2.45 -2.63
H 1.22 -0.31 2.95
H 1.52 0.56 1.45
H 0.54 1.30 2.71
H -0.26 -1.20 1.12
H -1.19 -0.49 2.44
H 1.78 -0.76 -0.58
H 1.42 -1.25 -2.24
H 1.72 0.45 -1.86
H -2.83 0.25 -0.72

20
transition state, 17.1 kcal/mol above the reactant
C 0.75 -0.54 2.31
C -0.55 -0.22 1.61
O -0.76 1.06 1.31
N -0.76 1.25 -0.97
C -0.04 2.38 -0.98
N 0.50 3.41 -1.02
C -0.17 0.12 -1.30
C 1.29 -0.01 -1.58
C -1.01 -1.02 -1.19
S -2.72 -0.94 -0.97
Cl -0.41 -2.58 -1.57
H 0.86 -1.62 2.43
H 1.60 -0.15 1.75
H 0.76 -0.09 3.30
H -0.52 -0.78 0.59
H -1.44 -0.70 2.07
H 1.83 -0.26 -0.66
H 1.49 -0.79 -2.31
H 1.68 0.94 -1.95
H -2.69 0.39 -0.74

20
product, -43.4 kcal/mol relative to the reactant
C 1.19 -0.23 3.52
C 0.21 -0.25 2.40
O 0.50 -0.40 1.24
N -1.16 1.21 -1.49
C -0.54 2.40 -1.47
N -0.08 3.47 -1.41
C -0.45 0.14 -1.58
C 1.03 0.10 -1.80
C -1.16 -1.19 -1.48
S -2.93 -1.13 -1.21
Cl -0.73 -2.18 -2.93
H 0.92 -1.00 4.24
H 2.20 -0.38 3.15
H 1.12 0.73 4.04
H -0.71 -1.72 -0.64
H -0.85 -0.12 2.68
H 1.49 -0.62 -1.13
H 1.21 -0.22 -2.82
H 1.47 1.08 -1.65
H -3.06 0.18 -1.52

Changing bonds at start, saddle and product (Å; atoms numbered as listed): C2–H15 1.09, 1.16, 3.50; O3–N4 1.42, 2.29, 3.57; C9–H15 2.99, 1.86, 1.09


CNC1=C(C)CN=C=C1 → CNc1ccncc1C ([1,5] hydrogen shift)

19
reactant, positions in Å
C -1.87 1.80 -0.62
N -1.00 0.69 -1.01
C 0.08 0.42 -0.17
C 0.51 -0.83 0.14
C -0.16 -2.06 -0.39
C 1.78 -1.02 0.98
N 1.89 0.12 1.94
C 1.67 1.13 1.26
C 0.96 1.56 0.23
H -1.28 2.71 -0.55
H -2.37 1.64 0.34
H -2.62 1.93 -1.39
H -1.52 -0.14 -1.23
H -0.27 -2.04 -1.47
H 0.40 -2.96 -0.13
H -1.17 -2.18 0.04
H 2.67 -1.13 0.35
H 1.70 -1.92 1.59
H 1.23 2.35 -0.45

19
transition state, 50.0 kcal/mol above the reactant
C -2.16 1.55 -0.20
N -1.34 0.37 -0.37
C -0.07 0.34 0.15
C 0.82 -0.72 -0.24
C 0.37 -1.79 -1.18
C 1.99 -0.83 0.56
N 2.51 0.54 0.62
C 1.62 0.72 1.57
C 0.31 1.15 1.24
H -2.52 1.63 0.83
H -3.02 1.48 -0.85
H -1.60 2.46 -0.43
H -1.47 -0.14 -1.22
H -0.60 -2.20 -0.90
H 1.09 -2.61 -1.19
H 0.30 -1.42 -2.20
H 1.51 -0.60 1.89
H 2.68 -1.67 0.51
H -0.41 1.60 1.91

19
product, -77.9 kcal/mol relative to the reactant
C -2.23 1.37 -0.07
N -1.37 0.24 -0.38
C -0.13 0.12 0.19
C 0.77 -0.84 -0.30
C 0.41 -1.72 -1.46
C 2.00 -0.95 0.32
N 2.41 -0.21 1.36
C 1.54 0.69 1.81
C 0.28 0.90 1.27
H -2.54 1.33 0.97
H -3.12 1.31 -0.69
H -1.74 2.33 -0.24
H -1.46 -0.13 -1.31
H -0.50 -2.29 -1.26
H 1.21 -2.43 -1.67
H 0.24 -1.14 -2.37
H 1.87 1.29 2.66
H 2.71 -1.68 -0.04
H -0.36 1.66 1.69

Bond lengths, start to saddle to product (Å; atoms in order): C6–H17 1.10, 1.43, 3.23; C8–H17 2.63, 1.36, 1.08